Calculated reaction path (gas phase, no zero-point energy; machine-learned potential, ±0.03 eV)

C=CC/C=N\C(C)=O → C=C/C=C\N=C(\C)O ([1,5] hydrogen shift)

Reactant (Å):
C 1.80 1.32 -0.93
C 0.69 1.79 -0.03
O -0.01 2.76 -0.26
N 0.58 1.06 1.16
C -0.39 0.27 1.37
C -1.50 -0.07 0.42
C -1.38 -1.47 -0.13
C -0.31 -2.24 -0.03
H 2.73 1.30 -0.38
H 1.88 1.97 -1.79
H 1.59 0.29 -1.25
H -0.40 -0.24 2.33
H -2.45 0.02 0.96
H -1.54 0.65 -0.39
H -2.26 -1.84 -0.65
H -0.30 -3.23 -0.46
H 0.59 -1.91 0.48

Transition state (Å), 1.42 eV above it:
C 2.29 1.22 -0.46
C 0.90 0.87 -0.04
O -0.07 1.23 -0.77
N 0.76 0.27 1.17
C -0.48 0.10 1.58
C -1.63 -0.06 0.76
C -1.75 -1.06 -0.34
C -0.78 -1.81 -0.85
H 2.73 1.89 0.27
H 2.28 1.68 -1.44
H 2.88 0.31 -0.47
H -0.63 0.24 2.65
H -2.56 0.09 1.29
H -1.12 0.89 -0.05
H -2.75 -1.14 -0.74
H -1.00 -2.52 -1.64
H 0.24 -1.76 -0.49

Product (Å), at 0.10 eV:
C 2.34 1.00 -0.40
C 0.97 0.90 0.15
O 0.10 1.73 -0.48
N 0.67 0.11 1.10
C -0.65 0.07 1.58
C -1.73 -0.47 0.98
C -1.81 -1.12 -0.32
C -0.81 -1.60 -1.07
H 2.70 2.02 -0.34
H 2.33 0.72 -1.46
H 3.01 0.34 0.15
H -0.76 0.47 2.58
H -2.64 -0.43 1.55
H -0.78 1.55 -0.14
H -2.82 -1.24 -0.70
H -1.01 -2.08 -2.01
H 0.22 -1.54 -0.74

Changing bonds at start, saddle and product (Å; atoms numbered as listed): C6-H14 1.09, 1.34, 2.49; O3-H14 2.61, 1.32, 0.97


CC(=O)/N=C/CC(=O)O → C=CNC(C)=O.O=C=O (loss of carbon dioxide)

Reactant (Å):
C 1.31 -1.66 -1.80
C 0.10 -1.55 -0.93
O -0.70 -2.43 -0.75
N -0.05 -0.25 -0.34
C -0.62 -0.22 0.80
C -0.90 1.04 1.54
C -0.43 2.39 1.00
O -0.62 3.39 1.64
O 0.20 2.41 -0.17
H 2.20 -1.34 -1.25
H 1.42 -2.68 -2.15
H 1.19 -0.99 -2.65
H -0.94 -1.15 1.27
H -1.99 1.12 1.67
H -0.51 0.95 2.56
H 0.26 1.49 -0.52

Transition state (Å), 0.78 eV above it:
C 1.17 -1.28 -1.98
C 0.26 -1.51 -0.81
O -0.04 -2.56 -0.33
N -0.27 -0.29 -0.27
C -0.82 -0.25 0.91
C -1.18 1.03 1.46
C 0.07 2.12 1.22
O 0.25 2.83 2.18
O 0.54 2.05 0.07
H 1.96 -0.58 -1.70
H 1.59 -2.23 -2.29
H 0.60 -0.83 -2.79
H -0.90 -1.18 1.45
H -1.93 1.54 0.85
H -1.47 0.99 2.50
H 0.07 0.69 -0.54

Product (Å), at -0.68 eV:
C 1.19 -1.30 -1.87
C 0.42 -1.44 -0.58
O 0.52 -2.41 0.15
N -0.38 -0.37 -0.28
C -1.09 -0.28 0.91
C -1.87 0.76 1.24
C 0.89 2.56 1.18
O 1.07 2.60 2.32
O 0.72 2.54 0.02
H 2.05 -0.65 -1.71
H 1.54 -2.28 -2.18
H 0.58 -0.86 -2.66
H -0.96 -1.13 1.55
H -2.01 1.60 0.58
H -2.39 0.76 2.18
H -0.38 0.42 -0.90

Bond lengths, start to saddle to product (Å; atoms in order): C6-C7 1.53, 1.67, 3.30; O9-H16 0.98, 1.57, 2.56; N4-H16 1.77, 1.07, 1.01